Calculated reactions, lowest barriers found (electronic energies, gas phase; products in contact; from a machine-learned potential, ±0.6 kcal/mol)

reaction, barrier, reaction energy (kcal/mol)
CC(=O)C1C=CC=[NH+]1 -> C1=CC[NH+]=C1.C=C=O | 34.6 | 18.8
CC(=O)C1C=CC=[NH+]1 -> C.[O+]#Cc1ccc[nH]1 | 81.2 | 14.0
CC(=O)C1C=CC=[NH+]1 -> C[C@@H]1[C@H]2N=C[C@@H]3[C@H]2[O+]13 | 97.7 | 69.1